Easiest reactions found, calculated (gas phase, electronic energies; products apart; from a machine-learned potential)

reactant: BC[C@H](C)CO[C@H](C)S
product: BCOC(C)S.C=CC
barrier: 39 ± 1 kcal/mol
reaction energy: 29 ± 1 kcal/mol

reactant: BC[C@H](C)CO[C@H](C)S
product: BCC(C)CO.CC=S
barrier: 39 ± 1 kcal/mol
reaction energy: 18 ± 1 kcal/mol

reactant: BC[C@H](C)CO[C@H](C)S
product: BCC(C)CO.C=CS
barrier: 71 ± 1 kcal/mol
reaction energy: 21 ± 1 kcal/mol

reactant: BC[C@H](C)CO[C@H](C)S
product: BCC(C)COC=S.C
barrier: 90 ± 2 kcal/mol
reaction energy: 9 ± 1 kcal/mol